Easiest reactions found, calculated (gas phase, no zero-point energy; relative to separate molecules; ±0.8 kcal/mol)

# CC#C/C=C/O.O=c1ocns1
→ CC1=C=C[C@@H](O)N2SC(=O)O[C@H]12: barrier 32.7 kcal/mol; ΔE 7.1 kcal/mol  ([4+2] cycloaddition)
→ CC1=C=C[C@@H](O)O[C@@]12OC=NS2: barrier 39.0 kcal/mol; ΔE 20.5 kcal/mol  ([4+2] cycloaddition)
→ CC#C/C=C/OC1(O)OC=NS1: barrier 40.1 kcal/mol; ΔE 5.3 kcal/mol  (addition)
→ CC1=C=C[C@@H](O)[C@@]2(OC=NS2)O1: barrier 46.0 kcal/mol; ΔE 20.3 kcal/mol  ([4+2] cycloaddition)
→ C=C=C(/C=C/O)C1(O)OC=NS1: barrier 46.2 kcal/mol; ΔE 5.2 kcal/mol  (addition)
→ CC1=C=C[C@@H](O)[C@]2(OC=NS2)O1: barrier 51.4 kcal/mol; ΔE 21.1 kcal/mol  ([4+2] cycloaddition)
→ CC=C=CC(O)c1nsc(=O)o1: barrier 51.8 kcal/mol; ΔE -21.9 kcal/mol  (addition)

* * *

# OC1=CC(NS)=CC1
→ OC1C=CC(NS)=C1: barrier 36.0 kcal/mol; ΔE 6.2 kcal/mol  ([1,5] hydrogen shift)
→ OC1=CCC(NS)=C1: barrier 36.1 kcal/mol; ΔE -0.7 kcal/mol  ([1,5] hydrogen shift)
→ O=C1CC=C(NS)C1: barrier 64.9 kcal/mol; ΔE -10.9 kcal/mol  ([1,3] hydrogen shift)
→ C/C=C(\C=C=O)NS: barrier 83.5 kcal/mol; ΔE 10.5 kcal/mol